Substituent effects on [R]CC(=O)F with formic acid, calculated (electronic energies, gas phase; relative to separate molecules; lowest routes found; ±0.6 kcal/mol)

R = hydroxy: O=C(F)CO.O=CO → F.O=COC(=O)CO

barrier, kcal/mol
CCC(=O)F.O=CO → CCC(=O)OC=O.F: 34.7
O=C(F)CO.O=CO → F.O=COC(=O)CO: 36.1
CN(C)CC(=O)F.O=CO → CN(C)CC(=O)OC=O.F: 36.2
CC(=O)F.O=CO → CC(=O)OC=O.F: 38.4
O=C(F)CCl.O=CO → F.O=COC(=O)CCl: 40.2
O=C(F)Cc1ccncc1.O=CO → F.O=COC(=O)Cc1ccncc1: 41.0